Calculated relative energies of isomers, kJ/mol (electronic energies, gas phase; best shapes found; machine-learned potential, ±2 kJ/mol)

isomer,energy
N[C@@H]1C[C@H]2CS[C@@H]1C2,0
CS[C@@H]1C=CC[C@H]1N,70
C=CCC(C=N)SC,122